Calculated reaction energies (gas phase, no zero-point energy; products apart; from a machine-learned potential, ±0.8 kcal/mol)

Reactant: C=COC([SiH3])(CC)/N=C(/C)Cl
Product: CC/C([SiH3])=N/C(C)(Cl)CC=O
Reaction energy: -13 kcal/mol

Reactant: C=COC([SiH3])(CC)/N=C(/C)Cl
Product: CC/C([SiH3])=N\C(C)(Cl)CC=O
Reaction energy: -9 kcal/mol

Reactant: C=COC([SiH3])(CC)/N=C(/C)Cl
Product: CC=O.CCC(=[SiH2])/N=C(/C)Cl
Reaction energy: 20 kcal/mol

Reactant: C=COC([SiH3])(CC)/N=C(/C)Cl
Product: C=COC([SiH2-])(CC)/[NH+]=C(/C)Cl
Reaction energy: 52 kcal/mol

Reactant: C=COC([SiH3])(CC)/N=C(/C)Cl
Product: C=CO[C@@]1(CC)[SiH2]N1[C@H](C)Cl
Reaction energy: 4 kcal/mol